Addition, calculated (gas phase, no zero-point energy; relative to the pair in contact; closed-shell steps only; ±0.6 kcal/mol)

(reaction energy; kcal/mol)
C1CN1.[N-]=[N+]=[N-]>>[NH-]/N=N\C1CN1  19.8
C=C(C)C1CN1.C=[NH2+]>>C=[NH+]C[C@@H](C)[C@@H]1CN1  -23.5
C=C(C)C1CN1.C=[NH2+]>>C=[NH+]C(C)(C)C1CN1  -33.6
CC#CC1CN1.[C-]#N>>C/C(C#N)=[C-]/C1CN1  -10.9
CC#CC1CN1.C[O-]>>C/[C-]=C(\OC)C1CN1  1.2
C#CC1CN1.C=[NH2+]>>[NH3+]CC=C=C1CN1  -1.0
CC#CC1CN1.C[O-]>>CO/C(C)=[C-]\C1CN1  1.5
CC#CC1CN1.C[S-]>>CS/C(C)=[C-]\C1CN1  3.9
C#CC1CN1.[OH-]>>[CH-]=C(O)C1CN1  -14.9
CC#CC1CN1.[C-]#N>>C/[C-]=C(\C#N)C1CN1  -9.5
C=[NH2+].OC1CN1>>[NH3+]COC1CN1  -3.3
Nc1ccc(C2CN2)cc1.[OH-]>>NC1=C[C@@H](O)C([C@H]2CN2)=C[CH-]1  13.5